Computed reactions, easiest found (electronic energies, gas phase; relative to separate molecules; products apart, ions in contact; closed-shell steps only)

CSCC(=O)C(S)CN

| product | barrier (kcal/mol) | reaction energy (kcal/mol) |
|---|---|---|
| CSC[C@@]1(O)S[C@@H]1CN | 34 ± 1 | 6 ± 1 |
| C=C(S)C(=O)CSC.N | 55 ± 1 | 14 ± 1 |
| CS/C=C(/O)C(S)CN | 68 ± 1 | 11 ± 1 |
| CSC/C(O)=C(\S)CN | 68 ± 1 | 6 ± 1 |
| CN.CSCC(=O)C=S | 75 ± 1 | 27 ± 1 |
| CSCC=O.NCC=S | 79 ± 2 | 29 ± 1 |
| C=N.CSCC(=O)CS | 99 ± 1 | 23 ± 1 |

C#CCC(=N)CC(F)F

| product | barrier (kcal/mol) | reaction energy (kcal/mol) |
|---|---|---|
| C#CC/C(N)=C\C(F)F | 62 ± 1 | 3 ± 1 |
| C#CCC(=N)/C=C/F.F | 67 ± 1 | 20 ± 1 |
| C=C=CC(=N)CC(F)F | 80 ± 1 | -4 ± 1 |
| C=C1CC(CC(F)F)=N1 | 89 ± 1 | -6 ± 1 |
| N=C1C/C(=C/F)C(F)C1 | 95 ± 1 | -21 ± 1 |
| C#CC.N#CCC(F)F | 97 ± 1 | 7 ± 1 |
| C#CCC#N.CC(F)F | 102 ± 1 | 8 ± 1 |

C=C(N)/C=C/F.O=C1OC[SiH2]1

| product | barrier (kcal/mol) | reaction energy (kcal/mol) |
|---|---|---|
| N/C(=C/CF)C[SiH]1COC1=O | 14 ± 1 | -35 ± 1 |
| N=C(/C=C/F)CC1(O)OC[SiH2]1 | 22 ± 1 | -3 ± 1 |
| C=C(/C=C/F)NC(=O)[SiH2]CO | 29 ± 1 | -23 ± 1 |
| NC1=C[C@@H](F)[C@@]2(OC[SiH2]2)OC1 | 36 ± 1 | -8 ± 1 |
| C=C(N)[C@@H]1OC[SiH2]C(=O)[C@H]1F | 45 ± 1 | -16 ± 1 |
| N/C1=C/C(F)C(=O)[SiH2]COC1 | 52 ± 1 | -17 ± 1 |

Br.CC(=N)S(C)=O

| product | barrier (kcal/mol) | reaction energy (kcal/mol) |
|---|---|---|
| CC(=N)[S+](C)O.[Br-] | -1 ± 1 | -2 ± 1 |

C=C(C)C(C)=N.NO

| product | barrier (kcal/mol) | reaction energy (kcal/mol) |
|---|---|---|
| CC(=N)C(C)(C)ON | 45 ± 1 | -16 ± 1 |
| CC(=N)C(C)CNO | 53 ± 1 | -16 ± 1 |
| CC(=N)C(C)(C)NO | 55 ± 1 | -20 ± 1 |
| CC(=N)C(C)CON | 55 ± 1 | -11 ± 1 |

C=C(C)OP(C)OC

| product | barrier (kcal/mol) | reaction energy (kcal/mol) |
|---|---|---|
| COP(C)CC(C)=O | 46 ± 1 | 1 ± 1 |
| C=POC.CC(C)=O | 50 ± 1 | 29 ± 1 |
| C#CC.COP(C)O | 83 ± 1 | 29 ± 1 |

N#COC(=O)S.N=C=CPN

| product | barrier (kcal/mol) | reaction energy (kcal/mol) |
|---|---|---|
| N#CC(PN)C(=N)OC(=O)S | 15 ± 1 | -50 ± 1 |

N=CCCN.S

| product | barrier (kcal/mol) | reaction energy (kcal/mol) |
|---|---|---|
| NCCCNS | 77 ± 1 | -2 ± 1 |
| CCN.N=CS | 86 ± 1 | 2 ± 1 |